Easiest reactions found, calculated (electronic energies, gas phase; relative to separate molecules; from a machine-learned potential, ±4 kJ/mol)

CC(=S)/C=N/Cl.CSCC(N)F

| product | barrier (kJ/mol) | reaction energy (kJ/mol) |
|---|---|---|
| CSC[C@@H](F)N[C@H](NCl)C(C)=S | 198 | -13 |
| CSC[C@@](N)(F)[C@@H](NCl)C(C)=S | 373 | -56 |